Calculated reactions (gas phase, no zero-point energy; closed-shell steps only)

COC(=C=N[NH2:1])C#[N:2]>>COC(=C=N[NH-:1])C#[NH+:2]
broken N1-H3; formed N2-H3
activation energy 215 ± 2 kJ/mol

COC(C#N)=[C:1]=N[NH2:2]>>CO/C(C#N)=[CH:1]\N=[NH:2]
broken N2-H3; formed C1-H3
activation energy 218 ± 2 kJ/mol

N#CC([O:2][CH3:1])=[C:3]=NN>>N#CC(=[O:2])/[C:3](=N/N)[CH3:1]
broken C1-O2; formed C1-C3
activation energy 269 ± 3 kJ/mol

NN=C=[C:3](C#[N:4])[O:2][CH3:1]>>NN=C=[C:3]=C=[NH:4].[CH2:1]=[O:2]
broken C1-H5, O2-C3; formed N4-H5
activation energy 285 ± 2 kJ/mol

---

C[C:1](=C=[C:2]=CO)[C:3](=O)[OH:4]>>C[C:1]#C/[CH:2]=C/O.O=[C:3]=[O:4]
broken C1-C3, O4-H5; formed C2-H5
activation energy 178 ± 2 kJ/mol

CC(=C=[C:1]=C[OH:2])C(=O)O>>CC(=C=[CH:1]C=[O:2])C(=O)O
broken O2-H3; formed C1-H3
activation energy 207 ± 2 kJ/mol

C[C:1](=C=C=CO)[C:2](=O)[OH:3]>>C[CH:1]=C=C=CO.O=[C:2]=[O:3]
broken C1-C2, O3-H4; formed C1-H4
activation energy 269 ± 2 kJ/mol

---

C[CH2:1]C(=O)ON/C=[N:2]/C>>C/[CH:1]=C(\[O-])ON/C=[NH+:2]/C
broken C1-H3; formed N2-H3
activation energy 166 ± 3 kJ/mol

CCC(=[O:1])[O:2][NH:3]/[CH:4]=N/C>>CCC([OH:1])=[O:2].CN=[C:4]=[NH:3]
broken O2-N3, N3-H5, C4-H6; formed O1-H5, N3-H6
activation energy 185 ± 3 kJ/mol

CCC(=O)O[NH:1]/C=[N:2]/C>>CCC(=O)O/[N:1]=C/[NH:2]C
broken N1-H3; formed N2-H3
activation energy 188 ± 3 kJ/mol

CCC(=[O:1])[O:2][NH:3]/C=[N:4]/C>>CCC([O:1][N:4](C)C=[NH:3])=[O:2]
broken O2-N3; formed O1-N4
activation energy 242 ± 9 kJ/mol

---

CC[C:1]12S[N:2]1N=C2Br>>CC[c:1]1s[n:2]nc1Br
broken C1-N2
activation energy 148 ± 9 kJ/mol

---

C=C[C@@H](C)[C@@H:1](CC)[C@H:2](C)[Br:3]>>C=CC(C)/[C:1](CC)=[CH:2]/C.[BrH:3]
broken C1-H4, C2-Br3; formed Br3-H4
activation energy 208 ± 3 kJ/mol

CC[C@@H]([C@@H](Br)[CH3:3])[C@H](C)[CH:2]=[CH2:1]>>CC[C@H]1[C@@H](Br)[CH2:3][C@H:2]([CH3:1])[C@H]1C
broken C3-H4; formed C1-H4, C2-C3
activation energy 372 ± 3 kJ/mol

C=[CH:1][C@H:2]([C@@H](CC)[C@H](C)Br)[CH3:3]>>C=[CH2:1].CC[C@@H]([C@H](C)Br)[CH:2]=[CH2:3]
broken C1-C2, C3-H4; formed C1-H4
activation energy 490 ± 3 kJ/mol

---

O=[C:1]=[C:2](C1CCC1)[SH:3]>>O=[C:1]1[CH:2](C2CCC2)[S:3]1
broken S3-H4; formed C1-S3, C2-H4
activation energy 180 ± 2 kJ/mol

O=[C:1]=[C:2](S)C1CC[CH2:3]1>>O=[CH:1][C@@:2]1(S)[C@@H]2CC[C@@H:3]21
broken C3-H4; formed C1-H4, C2-C3
activation energy 232 ± 2 kJ/mol

C(=C(C1CCC1)[SH:2])=[O:1]>>C(=C(C1CCC1)[S-:2])=[OH+:1]
broken S2-H3; formed O1-H3
activation energy 241 ± 9 kJ/mol

O=[C:1]=C(C1CCC1)[SH:2]>>O=[CH:1]C(C1CCC1)=[S:2]
broken S2-H3; formed C1-H3
activation energy 242 ± 9 kJ/mol